Calculated reactions, lowest barriers found (gas phase, electronic energies)

{"reactant": "C=N[C@]12N[C@@]1(C)C2(F)F", "reactions_kj_mol": [{"product": "C=N[C-]1[NH+]=C(C)C1(F)F", "barrier": 109, "reaction_energy": 36, "error": 9, "type": "ring opening"}, {"product": "C=C1N/C(=N\\C)C1(F)F", "barrier": 120, "reaction_energy": -137, "error": 3}, {"product": "C/N=C1\\N=C(C)C1(F)F", "barrier": 160, "reaction_energy": -148, "error": 3}, {"product": "C=NC(=N)C(C)=C(F)F", "barrier": 177, "reaction_energy": -159, "error": 3}]}